Isomers by computed energy, kcal/mol (electronic energies, gas phase; best shapes found; from a machine-learned potential)

isomer,energy
CN/C=C(C)\C=C/O,0.0
C=C(C)C(C=O)NC,3.5 ± 0.6
CN/C=C(C)/C=C/O,4.3 ± 0.6
CN[C@@H]1C(C)=C[C@H]1O,16.4 ± 0.6

isomer,energy
C=CC(C)(F)NN=C,0.0
C=CC(C)(F)/N=N/C,2.8 ± 0.6
C=NN1[C@@H](C)[C@@]1(C)F,12.2 ± 0.6

isomer,energy
ON=C=C=C=S,0.0
O=NC=C=C=S,12.5 ± 2.0
[O-]NC#CC#[S+],24.8 ± 2.0

isomer,energy
C=CC1=C(C)CC(C)(C)O1,0.0
CC#C/C(C)=C\C(C)(C)O,25.5 ± 0.4
C=C=C=C(C)CC(C)(C)O,36.4 ± 0.4

isomer,energy
C/C(F)=C(\C)CBF,0.0
C=C(BC)C(C)(F)F,32.8 ± 0.6
BCC(=C)C(C)(F)F,47.2 ± 0.6
CC(F)(F)C1(C)BC1,55.0 ± 0.6

isomer,energy
CCC1(F)CNC1=N,0.0
CCC1(N)CN=C1F,7.2 ± 0.6
C/C=C1/CNC1(N)F,8.0 ± 0.6
CCC1=CNC1(N)F,12.7 ± 0.6
CCC1(CN)N=C1F,27.1 ± 0.6
CC[C@@]12CN[C@]1(F)N2,28.1 ± 0.6
CCC1=[NH+][C-](F)NC1,37.3 ± 0.6

isomer,energy
CC(=O)N(N)C(C)N,0.0
C=C(O)N(N)C(C)N,24.2 ± 0.6
CC(=O)N([NH3+])[C-](C)N,71.8 ± 0.6

isomer,energy
C[C@@H]1CCN[C@H]1NS,0.0
CC(/C=N/S)CCN,6.8 ± 0.6
C[C@@H]1CC[NH2+][C@H]1[N-]S,41.7 ± 0.6

isomer,energy
CC(=O)CCC(C)(F)Cl,0.0
CC(=O)CC(C)(F)CCl,1.7 ± 0.6
C=C(O)CC(C)(F)CCl,12.8 ± 0.6
C/C(O)=C/C(C)(F)CCl,15.4 ± 0.6

isomer,energy
C#CC(C)(CO)C/N=C\Cl,0.0
C=N[C@@H](Cl)/C=C/[C@]1(C)CO1,0.2 ± 0.7
C=NC(Cl)C=C=C(C)CO,2.5 ± 0.7
C#CC(C)(CO)C/N=C/Cl,2.8 ± 0.7
C=N[C@@]1(Cl)C=C1[C@H](C)CO,13.0 ± 0.7